Calculated reaction energies (gas phase, no zero-point energy; relative to separate molecules; products apart, ions in contact)

reaction, reaction energy (kcal/mol)
C=C=N/C(O)=C/Br -> C=C1N=C(O)C1Br | -11 ± 1
C=C=N/C(O)=C/Br -> CC#N.O=C=CBr | -9 ± 1
C=C=N/C(O)=C/Br -> C=C=N.O=C=CBr | +19 ± 1
C=C=N/C(O)=C/Br -> OC1=N[C]CC1Br | +23 ± 2
C=C=N/C(O)=C/Br -> C#C/N=C(/O)CBr | -2 ± 1
C=C=N/C(O)=C/Br -> CC#N.OC#CBr | +24 ± 1
CC(=N)[N+](=O)[O-].[SiH4] -> C/C(N)=[N+](\[O-])O[SiH3] | -39 ± 1
CC(=N)[N+](=O)[O-].[SiH4] -> C/C(N[SiH3])=[N+](\[O-])O | -27 ± 1
CC(=N)[N+](=O)[O-].[SiH4] -> CC(N[SiH3])[N+](=O)[O-] | -39 ± 1
CC(=N)[N+](=O)[O-].[SiH4] -> CC(=N)[NH+]=O.[O-][SiH3] | -13 ± 1
N=CCB(O)O.NO -> CC=N.NOB(O)O | -22 ± 1
N=CCB(O)O.NO -> NOC(N)CB(O)O | -18 ± 1